Isomers by computed energy, kJ/mol (gas phase, electronic energies; best shapes found; from a machine-learned potential, ±3 kJ/mol)

C[C@@H](F)[C@H]1OPC[C@@H]1F < C[C@@H](F)[C@@H]1OPC[C@@H]1F < C[C@@H](F)C(=O)[C@@H](F)CP < C[C@@H](F)[C@]1(O)PC[C@@H]1F < C[C@@H](F)PC[C@H](F)C=O < C/C(F)=C(\O)C(F)CP
0, 5, 85, 98, 100, 115

N#C/C=C(\Cl)C1(O)CCO1 < NC#CC1(Cl)OCCC1=O < N=C=C=C(Cl)C(=O)CCO < N=C=C=C(Cl)C1(O)CCO1
0, 62, 95, 157